Partners for N#C/C=C/C(=O)O: lowest computed barriers found (gas phase, no zero-point energy; relative to separate molecules; ±0.8 kcal/mol)

| partner | products | barrier (kcal/mol) | reaction energy (kcal/mol) |
|---|---|---|---|
| isoprene | CC1=CC[C@@H](C#N)[C@H](C(=O)O)C1 | 16.8 | -44.5 |
| nitrone | CN1C[C@@H](C#N)[C@H](C(=O)O)O1 | 5.9 | -28.2 |
| imidazole | O=C(O)/C=C/C1=N[C@@H]2C=N[C@H]1N2 | 38.1 | 19.1 |
| hydrazine | N#CCC(NN)C(=O)O | 26.5 | -22.4 |
| phosphaethene | CPOC(=O)/C=C/C#N | 12.9 | -33.6 |